Calculated reactions, lowest barriers found (gas phase, electronic energies; reactants and products apart)

product, barrier, reaction energy (kcal/mol)

Start: C=C(C)OC1(N)CO1
C=C(C)OC(=N)CO	25.4 ± 0.6	-18.9 ± 0.6
CC(=O)CCC(N)=O	34.7 ± 0.6	-58.2 ± 0.6
CC(C)=O.N=C1CO1	43.3 ± 0.6	8.1 ± 0.6
C=C(C)O.N=C1CO1	51.6 ± 0.6	19.1 ± 0.6
C=C(C)OC(=N)OC	52.4 ± 0.6	-17.6 ± 0.6

Start: O=S(=O)(O)OCC1CO1
O=S(=O)=O.OCC1CO1	40.3 ± 0.6	29.0 ± 0.6
O=S(=O)([O-])[OH+]CC1CO1	41.7 ± 0.6	15.6 ± 0.6
O=S1(=O)OCC(O)CO1	53.6 ± 0.6	-18.1 ± 0.6
C=C1CO1.O=S(=O)(O)O	59.9 ± 0.7	24.9 ± 0.6
O=CCCOS(=O)(=O)O	65.2 ± 2.1	-22.8 ± 0.6
CC(=O)COS(=O)(=O)O	67.8 ± 2.1	-28.8 ± 0.6
O=S1(O)(O)OCC12CO2	87.8 ± 0.6	53.3 ± 0.6

Start: CO/C=C(/F)CCS
C=C(F)COC.C=S	43.9 ± 0.6	27.4 ± 0.6
C=C/C(F)=C\OC.S	74.0 ± 0.6	18.2 ± 0.6
COC#CCCS.F	78.8 ± 0.6	30.9 ± 0.6
CC(F)(C=O)CCS	79.7 ± 2.1	-23.3 ± 0.6

Start: N=C=C=CN.O=C(O)C1OS1
N#C/C(=C/N)C(O)(O)C1OS1	11.6 ± 0.8	-45.2 ± 0.8
N=C=C(C=N)C(O)(O)C1OS1	35.8 ± 0.8	-19.4 ± 0.8
NC=C=C(N)O/C(O)=C1\OS1	52.9 ± 0.8	23.4 ± 0.8
N=C=C(C=N)O[C@H](O)[C@@H]1OS1	68.9 ± 0.8	2.7 ± 0.8